Easiest reactions found, calculated (electronic energies, gas phase; relative to separate molecules; ±3 kJ/mol)

product, barrier, reaction energy (kJ/mol)

From C=C=CCC.[CH2-][S+](C)C
[CH2-]/C(=C\CC)C[S+](C)C	91	-61
C=CC(CC)C[S+]([CH2-])C	145	-140
[CH2-][S+](C)C/C(C)=C\CC	193	-160